Calculated start, saddle point and product (electronic energies, gas phase; ±0.6 kcal/mol)

C=[NH2+].O=C=NCB(O)O → NCN(C#[O+])CB(O)O (addition)

Start (Å)
C 0.87 0.45 1.00
N -0.09 0.14 -0.06
C -0.30 -0.84 -0.74
O -0.70 -1.62 -1.51
B 1.75 -0.79 1.45
O 2.66 -0.55 2.42
O 1.49 -1.96 0.81
H 0.31 0.84 1.86
H 1.51 1.27 0.66
H 3.19 -1.29 2.72
H 2.00 -2.73 1.07
C -1.80 1.49 -1.14
N -2.26 0.79 -2.11
H -1.00 2.19 -1.33
H -2.30 1.47 -0.19
H -1.83 0.80 -3.03
H -3.02 0.14 -1.97

Saddle point (Å), 4 kcal/mol above the start
C 1.15 0.24 -0.15
N -0.18 -0.16 -0.68
C -0.44 -1.27 -1.16
O -0.81 -2.24 -1.64
B 1.64 -0.70 1.04
O 2.79 -0.32 1.63
O 0.85 -1.76 1.32
H 1.07 1.27 0.17
H 1.87 0.23 -0.97
H 3.14 -0.87 2.34
H 1.14 -2.35 2.02
C -1.69 0.87 -0.22
N -2.11 1.65 -1.19
H -1.16 1.34 0.60
H -2.33 0.03 0.04
H -1.67 2.53 -1.38
H -2.77 1.31 -1.88

Product (Å), 0 kcal/mol from the start
C 0.67 0.39 0.38
N -0.66 -0.15 0.03
C -1.04 -1.34 0.11
O -1.57 -2.35 0.12
B 1.71 -0.71 0.86
O 2.94 -0.27 1.18
O 1.22 -1.98 0.88
H 0.53 1.14 1.15
H 1.05 0.90 -0.51
H 3.59 -0.91 1.48
H 1.79 -2.69 1.16
C -1.76 0.90 -0.57
N -1.34 1.56 -1.69
H -1.90 1.56 0.28
H -2.63 0.27 -0.74
H -0.75 2.37 -1.61
H -1.38 1.11 -2.59

Bond lengths, start to saddle to product (Å; atoms in order): N2–C12 2.44, 1.88, 1.64